Calculated reactions, lowest barriers found (electronic energies, gas phase; reactants and products apart; closed-shell steps only; from a machine-learned potential)

product, barrier, reaction energy (kcal/mol)

COC1(C)CCCNC1
C=C1CCCNC1.CO	73.5 ± 0.6	19.8 ± 0.6  (loss of methanol)
C=NCCCC(C)OC	85.7 ± 2.1	18.2 ± 0.6
C=O.CC1CCCNC1	95.6 ± 2.1	12.4 ± 0.6  (loss of formaldehyde)
C=NCC(C)(CC)OC	111.0 ± 0.7	17.9 ± 0.6

BO.FC(F)(F)c1ccc(CBr)cc1
OBC1C=C(C(F)(F)F)CC=C1CBr	44.1 ± 1.0	-3.4 ± 1.0  (addition)
OBC1C=C(CBr)CC=C1C(F)(F)F	44.1 ± 1.0	-2.8 ± 1.0  (addition)
OB[C@]1(C(F)(F)F)C=C[C@@H](CBr)C=C1	45.5 ± 1.0	0.7 ± 1.0  (addition)
OB[C@]1(CBr)C=C[C@@H](C(F)(F)F)C=C1	47.1 ± 1.0	0.3 ± 1.0  (addition)
BO[C@@H]1C=C(CBr)C=C[C@H]1C(F)(F)F	65.8 ± 1.0	18.9 ± 1.0  (addition)
BO[C@]1(CBr)C=C[C@@H](C(F)(F)F)C=C1	68.7 ± 1.1	19.9 ± 1.0  (addition)
BO[C@]1(C(F)(F)F)C=C[C@@H](CBr)C=C1	74.7 ± 1.0	22.1 ± 1.0  (addition)

Br.BrCC1CC1
CCC(Br)CBr	40.1 ± 0.4	-28.6 ± 0.5
BrC[C@@H]1C[C@@H]1Br.[H][H]	101.9 ± 0.5	18.1 ± 0.5